Substituent effects on [R]c1ccc[nH]1 with methanethiolate (hydrogen transfer between molecules), computed (gas phase, no zero-point energy; relative to the pair in contact; products in contact; lowest routes found; ±3 kJ/mol)

R = fluoro: C[S-].Fc1ccc[nH]1 → CS.Fc1ccc[n-]1

| R | barrier (kJ/mol) | reaction energy (kJ/mol) |
|---|---|---|
| bromo | 18 | +13 |
| trifluoromethyl | 16 | +12 |
| fluoro | 22 | +20 |
| nitro | 4 | -15 |
| dihydroxyboryl | 29 | +27 |
| methoxycarbonyl | 15 | +7 |
| ethynyl | 24 | +22 |